Reactions found by calculation (gas phase, no zero-point energy; products apart; closed-shell steps only; machine-learned potential, ±3 kJ/mol)

CCB(C)N(N)[CH:1](C=[O:2])CC → CCB(C)N(N)/[C:1](=C/[OH:2])CC ([1,3] hydrogen shift): broken C1–H3; formed O2–H3; energy change 29 kJ/mol, Ea = 312 kJ/mol

CCB(C)N(N)[CH:1]([CH:2]=[O:3])[CH2:4]C → CCB(C)N(N)/[CH:1]=[CH:4]/C.[CH:2][OH:3] (fragmentation): broken C1–C2, C4–H5; formed O3–H5; energy change 351 kJ/mol, Ea = 356 kJ/mol